Isomers, calculated energies in kcal/mol (gas phase, electronic energies; best shapes found)

C=C1CP[C@H]2C[C@@H]12 < C#CC/P=C/CC < C#CCCC1CP1 < C=C1CP1C1CC1 < C=C=CCCC=P < C=C=CPC1CC1 < C#CCPC1CC1
0.0, 26.4 ± 0.5, 26.5 ± 0.5, 26.9 ± 0.5, 30.0 ± 0.5, 32.0 ± 0.5, 33.1 ± 0.5

---

CS(=O)([O-])=CC(N)CCl < C=S(=O)([O-])CC(N)CCl < CS([O-])(O)#CC(N)CCl
0.0, 1.9 ± 0.6, 58.0 ± 0.7

---

CC(O)C(C)(C)P(C)S < CC(O)P(C)C(C)(C)S < C[C@@H](CS)P(C)[C@H](C)O < CC(O)[PH]1(C)SC1(C)C
0.0, 11.4 ± 0.6, 16.4 ± 0.6, 30.3 ± 0.6

---

CC(=O)CP < CC1CPO1 < C/C(O)=C/P < C/C(O)=C\P < C=C(C)OP < C=C(O)CP < CC1(O)CP1
0.0, 3.0 ± 0.3, 6.8 ± 0.3, 8.8 ± 0.3, 9.2 ± 0.3, 11.9 ± 0.3, 13.2 ± 0.3

---

C=C1CCC(=C)C1=C(C)F < C#C/C(C(=C)CC)=C(/C)F < C#C/C(C(=C)F)=C(/C)CC < C#CC1=C(CC)CC1(C)F
0.0, 30.5 ± 0.7, 30.9 ± 0.7, 31.3 ± 0.7

---

CC(=O)C1SCCS1 < CC(O)=C1SCCS1 < CCSC(=S)C(C)=O < C=C(O)C(=S)SCC
0.0, 5.2 ± 0.6, 6.2 ± 0.6, 12.5 ± 0.6

---

PCc1ccncc1 < PC=C1C=CNC=C1 < C1=CC2(CC=N1)CP2
0.0, 17.6 ± 0.6, 28.2 ± 0.6

---

FPC(F)(F)CS < FC(F)(F)PCS < FC(F)(F)[PH2]1CS1
0.0, 11.5 ± 0.5, 39.6 ± 0.5

---

C#CC1=COC(CO)C1 < C#C/C(C=O)=C/CCO < C#C[C@]12CO[C@H](CO1)C2 < C#CC(C=O)C/C=C/O
0.0, 4.0 ± 0.4, 5.3 ± 0.4, 6.1 ± 0.4

---

CCN(N=C(C)C)C(=O)S < CCN(N=C(C)C)C(O)=S < CC/N=C(\O)S/C(C)=N\C < C=C(C)NN(CC)C(O)=S
0.0, 1.3 ± 0.7, 4.5 ± 0.7, 8.2 ± 0.7